Computed reactions and their energies (gas phase, no zero-point energy; products apart; machine-learned potential, ±0.9 kcal/mol)

{
 "reactant": "C=CCOC/C=C\\c1ccncc1",
 "reactions_kcal_mol": [
  {
   "product": "C=CC.O=C/C=C\\c1ccncc1",
   "reaction_energy": 1,
   "type": "loss of propene"
  },
  {
   "product": "C=CCO/C=C\\C=C1\\C=CN=CC1",
   "reaction_energy": 21,
   "type": "[1,5] hydrogen shift"
  }
 ]
}